Computed reactions and their energies (gas phase, no zero-point energy; reactants and products apart; closed-shell steps only; machine-learned potential)

reaction, reaction energy (kcal/mol)
CC[B-]#[O+].OC/C(F)=N\S.[C-]#[O+]>>CCB(OC=O)OC/C(F)=N\S  -41.0 ± 0.8
CC(C)(C)CCON=C=O>>CC(C)(C)CC=O.N#CO  -19.8 ± 0.7
CC(C)(C)CCON=C=O>>C=CC(C)(C)C.O=CN=O  35.9 ± 2.1
CC(C)(C)CCON=C=O>>CC(C)(C)C1CON=C1O  -15.6 ± 0.7
C=C/C=C(C)/C(C)=C(/C)N>>C=CC/C(C)=C(/C)C(C)=N  2.8 ± 0.7
O=C1OCC(O)CSC1=O>>O=C1SC[C@@H]2CO[C@@]1(O)O2  -4.6 ± 0.7
O=C1OCC(O)CSC1=O>>O=C1OC[C@@H]2CS[C@@]1(O)O2  -4.5 ± 0.7
O=C1OCC(O)CSC1=O>>O=C1OCC(O)CS1.[C-]#[O+]  -0.8 ± 0.7
O=C1OCC(O)CSC1=O>>O=C1OC(CO)CSC1=O  -1.0 ± 0.7
O=C1OCC(O)CSC1=O>>O.O=C1OCC=CSC1=O  14.6 ± 0.7
O=C1OCC(O)CSC1=O>>O=COCC1CSC(=O)O1  -16.6 ± 0.7
O=C1OCC(O)CSC1=O>>O=C=C(O)OCC(O)C=S  57.2 ± 0.7
O=C1OCC(O)CSC1=O>>C=C(O)CSC(=O)C(=O)O  -5.5 ± 0.7
O=C1OCC(O)CSC1=O>>O=C=C(O)SCC(O)C=O  37.3 ± 0.7
O=C1OCC(O)CSC1=O>>CSC(=O)C(=O)OCC=O  1.6 ± 0.7